Calculated reactions (electronic energies, gas phase; reactants and products apart; closed-shell steps only)

reactant: CP(CCCCCl)([CH3:1])=[O:2]
product: CP(CCCCCl)(=[CH2:1])[OH:2]
bonds: broken C1-H3; formed O2-H3
barrier: 2.50 ± 0.03 eV
reaction energy: +1.59 ± 0.03 eV

reactant: CP(C)([CH2:1]CCCCl)=[O:2]
product: CP(C)(=[CH:1]CCCCl)[OH:2]
bonds: broken C1-H3; formed O2-H3
barrier: 2.57 ± 0.03 eV
reaction energy: +1.65 ± 0.03 eV

reactant: CP(C)(=O)CC[CH2:1][CH2:2][Cl:3]
product: CP(C)(=O)CC[CH:1]=[CH2:2].[ClH:3]
bonds: broken C1-H4, C2-Cl3; formed Cl3-H4
barrier: 2.65 ± 0.03 eV
reaction energy: +0.84 ± 0.03 eV

reactant: C[P:2](C)(CC[CH2:1]CCl)=[O:3]
product: C[P:2]1(C)([OH:3])CC[CH:1]1CCl
bonds: broken C1-H4; formed C1-P2, O3-H4
barrier: 2.80 ± 0.03 eV
reaction energy: +1.94 ± 0.03 eV

reactant: CP(C)([CH2:1][CH2:2][CH2:3]CCl)=[O:4]
product: CP(C)(=[CH2:1])[OH:4].ClC[CH:3]=[CH2:2]
bonds: broken C1-C2, C3-H5; formed O4-H5
barrier: 3.39 ± 0.03 eV
reaction energy: +2.62 ± 0.03 eV

reactant: CP(C)([CH2:1][CH2:2]CCCl)=[O:3]
product: CP(C)(=[CH2:1])[O:3][CH2:2]CCCl
bonds: broken C1-C2; formed C2-O3
barrier: 4.12 ± 0.03 eV
reaction energy: +1.97 ± 0.03 eV

reactant: CC[C:2]#[C:3]ON.OC(=S)C(O)[NH2:1]
product: CC/[CH:2]=[C:3](\ON)[NH:1]C(O)C(O)=S
bonds: broken N1-H4; formed N1-C3, H4-C2
barrier: 2.21 ± 0.04 eV
reaction energy: -2.05 ± 0.04 eV

reactant: CC[C:2]#CON.OC(=S)C(O)[NH2:1]
product: CC[C@@H:2]([C]ON)[NH:1][C@@H](O)C(O)=S
bonds: broken N1-H3; formed N1-C2, H3-C2
barrier: 2.40 ± 0.04 eV
reaction energy: -0.06 ± 0.04 eV

reactant: C=[C:1]=C(C=O)[CH:2]1C[CH2:3]1
product: C=[C:1]1C(C=O)=[CH:2]C[CH2:3]1
bonds: broken C2-C3; formed C1-C3
barrier: 2.38 ± 0.09 eV
reaction energy: -1.63 ± 0.01 eV

reactant: C=[C:1]=C(C=O)[CH:2]1[CH2:3][CH2:4]1
product: C=[CH:1]/C(C=O)=[CH:2]\[CH:3]=[CH2:4]
bonds: broken C2-C4, C3-H5; formed C1-H5
barrier: 2.49 ± 0.09 eV
reaction energy: -0.93 ± 0.01 eV

reactant: O=CC(=C=[CH2:1])[CH:2]1C[CH2:3]1
product: O=C/C(C#[CH:1])=[CH:2]/C[CH3:3]
bonds: broken C1-H4, C2-C3; formed C3-H4
barrier: 2.63 ± 0.09 eV
reaction energy: -0.29 ± 0.01 eV

reactant: C=C=C(C=O)[CH:1]1[CH2:2][CH2:3]1
product: C=C=C(C=O)/[CH:1]=[CH:3]/[CH3:2]
bonds: broken C1-C2, C3-H4; formed C2-H4
barrier: 2.88 ± 0.09 eV
reaction energy: -0.39 ± 0.01 eV

reactant: O=C[C:2](=C=[CH2:1])[CH:3]1C[CH2:4]1
product: C1[CH:3]=[CH:4]1.O=C[C:2]#C[CH3:1]
bonds: broken C2-C3, C4-H5; formed C1-H5
barrier: 3.24 ± 0.01 eV
reaction energy: +2.44 ± 0.01 eV

reactant: O=CC(=C=[CH2:1])[CH:2]1C[CH2:3]1
product: O=C/C(C#[CH:1])=[CH:2]\C[CH3:3]
bonds: broken C1-H4, C2-C3; formed C3-H4
barrier: 3.26 ± 0.01 eV
reaction energy: -0.12 ± 0.01 eV

reactant: CC[CH:2](C(OC)=[CH2:1])[CH2:3][NH:4][SiH3]
product: CC/[CH:2]=C(\OC)[CH3:1].[SiH3][N:4]=[CH2:3]
bonds: broken C2-C3, N4-H5; formed C1-H5
barrier: 2.14 ± 0.03 eV
reaction energy: +1.25 ± 0.03 eV

reactant: COC(=[CH2:1])[CH:2](CN[SiH3])[CH2:3][CH3:4]
product: CO/C([CH3:1])=[CH:2]/CN[SiH3].[CH2:3]=[CH2:4]
bonds: broken C2-C3, C4-H5; formed C1-H5
barrier: 2.79 ± 0.03 eV
reaction energy: +1.37 ± 0.03 eV

reactant: CCC(CN[SiH3])C(=[CH2:1])[O:2][CH3:3]
product: CCC(CN[SiH3])C([CH2:1][CH3:3])=[O:2]
bonds: broken O2-C3; formed C1-C3
barrier: 3.40 ± 0.03 eV
reaction energy: -0.94 ± 0.03 eV

reactant: CCC(C[NH:2][SiH3])C(OC)=[CH2:1]
product: CCC1C[NH+:2]([SiH3])[CH2:1][C-]1OC
bonds: formed C1-N2
barrier: 3.55 ± 0.03 eV
reaction energy: +3.12 ± 0.03 eV

reactant: C=C(OC)[CH:1](CC)[CH2:2][NH:3][SiH3]
product: C=C(OC)[CH2:1]CC.[SiH3][N:3]=[CH2:2]
bonds: broken C1-C2, N3-H4; formed C1-H4
barrier: 4.41 ± 0.03 eV
reaction energy: +1.11 ± 0.03 eV

reactant: C=[C:1](C(CC)CN[SiH3])[O:2][CH3:3]
product: C=[CH:1]C(CC)CN[SiH3].[O:2]=[CH2:3]
bonds: broken C1-O2, C3-H4; formed C1-H4
barrier: 4.45 ± 0.03 eV
reaction energy: +0.77 ± 0.03 eV

reactant: O=[C:1]([Cl:2])[C@H:3]1S[C@H]1F
product: O=[C:1]=[C:3]1SC1F.[ClH:2]
bonds: broken C1-Cl2, C3-H4; formed Cl2-H4
barrier: 2.17 ± 0.02 eV
reaction energy: +1.64 ± 0.02 eV

reactant: O=[C:1]([C@H]1[S:3][C@H:4]1F)[Cl:2]
product: O=[C:1]1[C@H]([C@@H:4](F)[Cl:2])[S:3]1
bonds: broken C1-Cl2, S3-C4; formed C1-S3, Cl2-C4
barrier: 2.32 ± 0.02 eV
reaction energy: +0.26 ± 0.02 eV

reactant: O=C(Cl)[C@H:1]1[S:2][C@H:3]1F
product: O=C(Cl)/[C:1]([SH:2])=[CH:3]\F
bonds: broken C1-H4, S2-C3; formed S2-H4
barrier: 2.60 ± 0.09 eV
reaction energy: +0.12 ± 0.02 eV

reactant: O=[C:1](Cl)[C@H]1S[C@H:2]1[F:3]
product: [O-][C@@:1](Cl)([C@H]1[S+]=[CH:2]1)[F:3]
bonds: broken C2-F3; formed C1-F3
barrier: 2.75 ± 0.02 eV
reaction energy: +2.39 ± 0.02 eV

reactant: O=[C:1]([Cl:2])[C@H:3]1S[C@H:4]1F
product: O=[C:1]1[C@@H:3]([Cl:2])S[C@H:4]1F
bonds: broken C1-Cl2, C3-C4; formed C1-C4, Cl2-C3
barrier: 3.25 ± 0.02 eV
reaction energy: +0.26 ± 0.02 eV

reactant: F[C:4]#C[C:3]1([CH2:2][CH3:1])CCC1
product: F[CH:4]=C=[C:3]1CCC1.[CH2:1]=[CH2:2]
bonds: broken C1-H5, C2-C3; formed C4-H5
barrier: 2.26 ± 0.03 eV
reaction energy: +0.64 ± 0.03 eV

reactant: CCC1([C:1]#[C:2]F)CC[CH2:3]1
product: CC[C@]12CC[C@H:3]1/[C:1]2=[CH:2]/F
bonds: broken C3-H4; formed C1-C3, C2-H4
barrier: 3.15 ± 0.09 eV
reaction energy: -0.50 ± 0.03 eV

reactant: CCC1(C#CF)[CH2:1][CH2:2][CH2:3]1
product: CCC(C#CF)([CH3:1])[CH:3]=[CH2:2]
bonds: broken C1-C2, C3-H4; formed C1-H4
barrier: 3.53 ± 0.09 eV
reaction energy: -0.12 ± 0.03 eV

reactant: CC[C:1]1([C:2]#CF)CC[CH2:3]1
product: CC[C:1]1=[CH:3]CC1.FC#[CH:2]
bonds: broken C1-C2, C3-H4; formed C2-H4
barrier: 4.33 ± 0.03 eV
reaction energy: +1.28 ± 0.03 eV

reactant: CC/C(C(=S)C#C[CH3:1])=[N:2]\C
product: CC/C(C([S-])=C=C=[CH2:1])=[NH+:2]\C
bonds: broken C1-H3; formed N2-H3
barrier: 2.13 ± 0.03 eV
reaction energy: +0.42 ± 0.09 eV

reactant: NOC(=[O:1])[C@@:2]12C[CH2:3][C@@H:4]1C2
product: NOC([OH:1])=[C:2]1C[CH:3]=[CH:4]C1
bonds: broken C2-C4, C3-H5; formed O1-H5
barrier: 2.69 ± 0.03 eV
reaction energy: -0.04 ± 0.03 eV

reactant: NOC(=O)[C@:1]12[C@H](C[CH2:2]1)[CH2:3]2
product: NOC(=O)[C:1]1=[CH:2]CC1[CH3:3]
bonds: broken C1-C3, C2-H4; formed C3-H4
barrier: 3.35 ± 0.09 eV
reaction energy: -0.16 ± 0.03 eV

reactant: C1C[C@@]2([C:3]([O:2][NH2:1])=[O:4])C[C@@H]12
product: C1C[C@@]2([C:3][OH:4])C[C@@H]12.[NH:1]=[O:2]
bonds: broken N1-H5, O2-C3; formed O4-H5
barrier: 4.18 ± 0.03 eV
reaction energy: +4.41 ± 0.03 eV